[R]C=CC#N with dimethylborane (addition): computed barriers against R (gas phase, no zero-point energy; relative to separate molecules; lowest routes found; ±0.6 kcal/mol)

R = carboxy: CBC.N#C/C=C\C(=O)O → CB(C)N=C=CCC(=O)O

| R | barrier (kcal/mol) | reaction energy (kcal/mol) |
|---|---|---|
| H | 30.8 | -34.8 |
| carboxy | 30.9 | -36.0 |
| aminomethyl | 31.5 | -32.5 |
| fluoro | 33.1 | -35.5 |
| mercapto | 37.6 | -30.2 |